Calculated relative energies of isomers, kcal/mol (gas phase, no zero-point energy; best shapes found)

C=CNC(=O)O[SiH2]O  0.0
O=C1NCCO[SiH2]O1  4.4 ± 0.6
C/C=N/C(=O)O[SiH2]O  6.7 ± 0.6
C=C/N=C(/O)O[SiH2]O  21.1 ± 0.6
O[SiH2]OC1N=CCO1  26.7 ± 0.6

---

C=C1C=CC(Br)=N1  0.0
BrC1=NC2=C(C1)C2  70.8 ± 0.5
BrC1C=C2CC2=N1  77.4 ± 0.5

---

CN/C(=C/C#CSC)CF  0.0
C/N=C(\CF)CC#CSC  7.5 ± 0.7
C=NC1(CF)C/C1=C\SC  12.4 ± 0.7

---

C=CC(/C=C/C)NC  0.0
C/C=C/C1(NC)CC1  3.9 ± 0.6
C=C[C@H]1[C@H](C)[C@H]1NC  4.2 ± 0.6
C=C[C@]1(NC)C[C@H]1C  5.2 ± 0.6

---

CCC1=NC(Cl)C/C1=N/S  0.0
CCC1=N[C@H](Cl)C[C@@H]1N=S  18.5 ± 2.1
CC=C=NC(Cl)C/C=N/S  32.3 ± 2.1

---

C=C(Br)C#CC=C=O  0.0
C=C=C=C(Br)C=C=O  6.9 ± 0.6
O=C1C=C=C=C(Br)C1  21.3 ± 0.6
C=C(Br)C#CC#CO  27.7 ± 0.6